Calculated barriers (electronic energies, gas phase; relative to separate molecules; closed-shell steps only)

# CS/C=[NH+]/CN
- CS/C=N/C[NH3+]: Ea = 1.23 ± 0.02 eV  ([1,3] hydrogen shift)
- CSCNC=[NH2+]: Ea = 2.43 ± 0.02 eV  ([1,3] hydrogen shift)
- NC[NH2+]C1CS1: Ea = 3.81 ± 0.02 eV

# CCN(C)C.COCC=O
- CC(C=O)N(C)C.COC: Ea = 3.75 ± 0.03 eV

# CC(C)N=C=C(N)C(C)(C)O
- CC(C)N[C]C(=N)C(C)(C)O: Ea = 1.68 ± 0.03 eV  ([1,4] hydrogen shift)
- CC(C)=O.CC(C)N=C=CN: Ea = 2.77 ± 0.04 eV  (loss of acetone)
- C=C(C)O.CC(C)NC#CN: Ea = 2.82 ± 0.03 eV
- C=C(C)C(N)=C=NC(C)C.O: Ea = 3.18 ± 0.03 eV  (loss of water)
- CC(C)(O)C=N.[C-]#[N+]C(C)C: Ea = 3.28 ± 0.03 eV
- C.CC(=O)C(N)=C=NC(C)C: Ea = 3.65 ± 0.03 eV  (loss of methane)

# CCN1COC1(O)O
- CCN(CO)C(=O)O: Ea = 1.32 ± 0.03 eV
- CCNCOC(=O)O: Ea = 1.51 ± 0.03 eV
- C=NCC.O=C(O)O: Ea = 1.66 ± 0.02 eV  (retro-[2+2] cycloaddition)
- CCN1COC1=O.O: Ea = 1.74 ± 0.02 eV  (loss of water)

# C1=COCNN1.CC1NC1(F)F
- C[C@H]1N([C@H]2COCNN2)C1(F)F: Ea = 1.92 ± 0.04 eV  (addition)

# CCN1C=CCNC1S
- CC[N+]1=CCCNC1[S-]: Ea = 1.11 ± 0.03 eV  ([1,5] hydrogen shift)
- CCN/C=C\CNC=S: Ea = 1.25 ± 0.03 eV
- CCN1C=CC[NH2+]C1[S-]: Ea = 1.37 ± 0.03 eV  ([1,3] hydrogen shift)
- C=C.SC1N=CCCN1: Ea = 2.82 ± 0.03 eV  (loss of ethylene)
- C=C.SC1NC=CCN1: Ea = 3.37 ± 0.03 eV  (loss of ethylene)

# C=C(OC=N)C(O)CC
- C#N.CCC(O)C(C)=O: Ea = 1.59 ± 0.03 eV  (loss of hydrogen cyanide)
- C=C1O[C@H](N)O[C@@H]1CC: Ea = 1.96 ± 0.03 eV
- C=C=C(O)CC.NC=O: Ea = 2.64 ± 0.03 eV
- C#CC(O)CC.N=CO: Ea = 3.10 ± 0.03 eV
- C=C(C=O)OC=N.CC: Ea = 4.13 ± 0.03 eV  (loss of ethane)

# CC([SiH3])=C=C=O
- CC1=C(C=O)[SiH2]1: Ea = 2.41 ± 0.02 eV
- C=CC([SiH3])=C=O: Ea = 2.59 ± 0.02 eV
- CC1=C=C1O[SiH3]: Ea = 2.75 ± 0.02 eV
- CC1=C([C]O)[SiH2]1: Ea = 2.78 ± 0.02 eV
- CC1=C=C(O)[SiH2]1: Ea = 4.15 ± 0.02 eV

# C=NC1CC=N1.O=C1C2CN12
- C=N[C@H]1CC=[N+]1[C@@H]1CN=C1[O-]: Ea = 0.13 ± 0.03 eV
- C=NC1CC=N1.O=C=C1CN1: Ea = 1.78 ± 0.03 eV

# C=CC[C@]1(OCO)C[C@@H]1NC
- C=CC[C@]1(O)C[C@@H]1NC.C=O: Ea = 2.11 ± 0.03 eV  (loss of formaldehyde)
- CN[C@H]1C[C@@]12CCCOCO2: Ea = 2.63 ± 0.03 eV
- C=CC/C(=C\CNC)OCO: Ea = 3.01 ± 0.03 eV

# C=C1CC(BN)O1
- C[C@]12C[C@H](BN1)O2: Ea = 2.70 ± 0.02 eV
- C=C=C.NBC=O: Ea = 3.59 ± 0.02 eV  (retro-[2+2] cycloaddition)
- C=C=CC(O)BN: Ea = 4.10 ± 0.02 eV

# S=C=C=C1OC=C[SiH]1Cl
- S=C=Cc1occ[si]1Cl: Ea = 2.79 ± 0.03 eV  ([1,3] hydrogen shift)
- Cl[Si@]12C=CO[C@H]1C#CS2: Ea = 2.84 ± 0.03 eV
- O=C/C=[Si](/Cl)C=C=C=S: Ea = 2.86 ± 0.03 eV
- O=CC[Si](Cl)=C=C=C=S: Ea = 2.91 ± 0.03 eV
- O=C1C=C[SiH](Cl)C1=C=S: Ea = 3.33 ± 0.09 eV
- C=C=[SiH]Cl.O=C=C=C=S: Ea = 4.06 ± 0.03 eV